Calculated reactions, lowest barriers found (gas phase, electronic energies; reactants and products apart; closed-shell steps only; from a machine-learned potential)

CP1[SiH2]C1C=O

| product | barrier (kJ/mol) | reaction energy (kJ/mol) |
|---|---|---|
| CP1C=CO[SiH2]1 | 75 ± 2 | -144 ± 2 |
| CP1OC=C[SiH2]1 | 160 ± 2 | -81 ± 2 |
| CP([SiH3])C=C=O | 164 ± 2 | -1 ± 2 |
| CP[SiH2]C=C=O | 181 ± 9 | -42 ± 2 |
| C=P[SiH2]/C=C/O | 211 ± 2 | +37 ± 2 |
| CP1[SiH2]/C1=C\O | 245 ± 2 | +48 ± 2 |

* * *

CC(C)=CF.Oc1cnsc1

| product | barrier (kJ/mol) | reaction energy (kJ/mol) |
|---|---|---|
| CC(C)(CF)C1SN=CC1=O | 134 ± 3 | -72 ± 3 |
| CC(C)[C@@H](F)[C@@H]1SN=CC1=O | 143 ± 3 | -73 ± 3 |
| CC(C)(CF)Oc1cnsc1 | 202 ± 3 | -64 ± 3 |
| CC(C)C(F)Oc1cnsc1 | 211 ± 3 | -97 ± 3 |

* * *

CC[C@@H]1[C@@]23C(=O)CC[C@]12C3=O

| product | barrier (kJ/mol) | reaction energy (kJ/mol) |
|---|---|---|
| CC[C@@H]1[C@]23C(=O)[C@@]12CC=C3O | 309 ± 2 | +41 ± 2 |

* * *

CN(/C=C/CO)CC=O

| product | barrier (kJ/mol) | reaction energy (kJ/mol) |
|---|---|---|
| C[N+](/C=C\[O-])=C/CCO | 167 ± 3 | +44 ± 3 |
| C=COC(/C=N/C)CO | 215 ± 3 | +22 ± 3 |
| C=COC(/C=N\C)CO | 229 ± 3 | +50 ± 3 |
| C=CN(C)CC=O.C=O | 283 ± 3 | +82 ± 3 |
| C/N=C/CCO.C=C=O | 305 ± 3 | +38 ± 3 |
| C/N=C\CCO.C=C=O | 326 ± 3 | +67 ± 3 |
| C=C=CN(C)CC=O.O | 335 ± 3 | +107 ± 3 |